Loss of hydrogen fluoride, calculated (gas phase, electronic energies; products apart; closed-shell steps only; ±0.6 kcal/mol)

(reaction energy, barrier; kcal/mol)
- FC[C@@H](Cl)[C@H]1CN1 → C=C(Cl)C1CN1.F: +12.4, 65.0
- C=C(OC)SC(C)C(C)(C)F → C=C(OC)SC(C)=C(C)C.F: +14.6, 58.2
- CCC(N)(F)C#N → CCC(=N)C#N.F: +12.7, 48.2
- CS(=O)(=O)C(N)(C#N)CC(F)F → CS(=O)(=O)C(N)(C#N)/C=C\F.F: +23.7, 75.2
- CC(F)n1ccoc1=O → C=Cn1ccoc1=O.F: +16.2, 57.3
- N#C[C@@](N)(F)C[C@@H]1CO1 → F.N#CC(=N)CC1CO1: +13.6, 48.2
- B[C@@H]1CC=C(O)C[C@H](Cl)[C@H]1F → BC1C=C(Cl)CC(O)=CC1.F: +19.7, 67.7
- CCC(C)(F)[Si](C)(C)C → C=C(CC)[Si](C)(C)C.F: +12.1, 51.3
- CC(CN)/C(F)=C/O → CC(C=C=O)CN.F: +4.8, 61.0
- N#CC(N)CF → C=C(N)C#N.F: +6.4, 63.7
- CNC1(F)CC(N)=NCB1N → C/N=C1/CC(N)=NCB1N.F: +14.6, 38.1
- CCC[C@@H]([SiH3])[C@@](C)(N)F → CCC/C([SiH3])=C(/C)N.F: +15.1, 40.4
- C=NC(=O)C(C)(C)F → C=NC(=O)C(=C)C.F: +12.9, 58.3